[1,4] hydrogen shift, calculated (electronic energies, gas phase; closed-shell steps only; from a machine-learned potential)

(barrier, reaction energy; kcal/mol)
CC1CC=C(F)N1S | CC1CCC(F)=[N+]1[S-] | 49 ± 1 | -5 ± 1
CCSC#CC(C)N | C/C=[S+]/[C-]=C/C(C)N | 67 ± 1 | 37 ± 1
COc1ccc(C2CCCC2)cc1 | C=[O+][C-]1C=CC(C2CCCC2)=CC1 | 88 ± 2 | 70 ± 2
N#CN=C=C1NSCCS1 | N#CN[C]C1=NSCCS1 | 25 ± 1 | 8 ± 1
OC1BCN=N1 | [OH2+]C1[BH-]=CN=N1 | 51 ± 1 | 45 ± 1
CC/C(C=S)=C(/Cl)N=N | C/C=C(/C=S)[C-](Cl)[NH+]=N | 45 ± 1 | 13 ± 1
OCCC=C=S | [OH+]=CC/C=C/[S-] | 45 ± 2 | 43 ± 2
C/N=C(\C)C(C)[SiH3] | C/[NH+]=C(\C)C(C)[SiH2-] | 44 ± 1 | 28 ± 1
CC1CC(=O)C(=O)N1 | CC1=[NH+]C([O-])=C(O)C1 | 91 ± 1 | 40 ± 1
C=C(Cl)N(C)P | C/C(Cl)=[N+](/C)[PH-] | 32 ± 1 | 10 ± 1
C=C[SiH]1NC(=C)C1=O | C=C[Si]1=C([O-])C(C)=[NH+]1 | 60 ± 1 | 24 ± 1
C=C(Cl)OC | [CH2-]/[O+]=C(\C)Cl | 61 ± 1 | 47 ± 1